Lowest calculated barriers found (gas phase, electronic energies; products apart; closed-shell steps only; ±0.7 kcal/mol)

Reactions of CC#C/C=C\C=N/c1cccs1
- CC1=C=C[C@@H]2C=N[C@]13SC=C[C@H]23: energy change 36 kcal/mol, Ea = 64 kcal/mol


Reactions of CN1COC(N)/C1=C\S
- CN1CO[C@@H](N)[C@]12CS2: energy change 3 kcal/mol, Ea = 40 kcal/mol
- C=O.C[N-]/C(C=[NH2+])=C/S: energy change 55 kcal/mol, Ea = 51 kcal/mol
- CN(CO)/C(C=S)=C\N: energy change 6 kcal/mol, Ea = 57 kcal/mol
- CN1CO[C@@H]2N[C@@]21CS: energy change 18 kcal/mol, Ea = 67 kcal/mol


Reactions of N#CC/C=C/C=N/[N+](=O)[O-]
- N#C/C=C/CC#N.O=NO: energy change -15 kcal/mol, Ea = 41 kcal/mol